Isomers by computed energy, kcal/mol (gas phase, electronic energies; best shapes found; ±0.7 kcal/mol)

| isomer | energy |
|---|---|
| CN(C=O)COc1ccccc1 | 0.0 |
| CN(C=O)C1OC12C=CCC=C2 | 36.4 |
| CN(C=O)COC1=CC=C=CC1 | 77.1 |

| isomer | energy |
|---|---|
| CC[C@@H]1CC=CO[C@@]1(F)NN | 0.0 |
| CCC(CCC=O)/C(F)=N/N | 2.6 |
| CCC(C/C=C\O)/C(F)=N/N | 9.0 |
| CC/C(CCC=O)=C(/F)NN | 16.3 |

| isomer | energy |
|---|---|
| NC/C=C/C(=O)C=O | 0.0 |
| N[C@@H]1C[C@H]1C(=O)C=O | 2.7 |
| NCC1C=C(C=O)O1 | 22.6 |
| [NH2+]=CC/C=C(/[O-])C=O | 31.0 |

| isomer | energy |
|---|---|
| C[C@H]1[SiH2]OCCC[C@]1(C)Br | 0.0 |
| C[C@@H]([SiH3])[C@@]1(Br)CCCOC1 | 37.1 |
| C[C@@H]([SiH3])[C@@]1(CBr)CCCO1 | 38.1 |
| C=CC[C@@](Br)(CO)[C@@H](C)[SiH3] | 49.8 |